Calculated reaction energies (gas phase, no zero-point energy; products apart; closed-shell steps only; ±0.7 kcal/mol)

C=CCC(=O)CNC(C)[SiH3]

| product | reaction energy (kcal/mol) | kind |
|---|---|---|
| C=CCC(=C)O.CC(=N)[SiH3] | 20 |  |
| C=CCC(=O)CN[SiH2]CC | -29 |  |

CS(=O)(=O)C(=O)C1CO1

| product | reaction energy (kcal/mol) | kind |
|---|---|---|
| CS(=O)(=O)C(=O)CC=O | -24 |  |
| O=S1(=O)C[C@@]1(O)[C@@H]1CO1 | 25 |  |
| C=S(=O)(O)C(=O)C1CO1 | 43 | [1,3] hydrogen shift |
| C=S1(=O)OC1(O)C1CO1 | 63 |  |
| CS(=O)(=O)/C(O)=C1/CO1 | 16 | [1,3] hydrogen shift |

CCCC(F)N=C=C=C=O

| product | reaction energy (kcal/mol) | kind |
|---|---|---|
| CC/C=C/N=C=C=C=O.F | 13 | loss of hydrogen fluoride |
| C=CC.O=C=C=C/N=C\F | 40 | loss of propene |
| CCC/C=N\C#CC(=O)F | 4 | [1,5] shift of a group |
| C=CC.O=C=C=C/N=C/F | 38 | loss of propene |
| CC/C=C/F.N=C=C=C=O | 24 |  |
| CCC/C(F)=N/C#CC=O | 11 | [1,5] hydrogen shift |

CCC(O)N1CCCC1=O

| product | reaction energy (kcal/mol) | kind |
|---|---|---|
| CCC=O.OC1=NCCC1 | 28 |  |
| CCC(O)OC1=NCCC1 | 13 | [1,3] shift of a group |
| CC.O=CN1CCCC1=O | 6 | loss of ethane |
| CCCN1C(=O)OC1CC | 15 |  |